Easiest reactions found, calculated (gas phase, no zero-point energy; closed-shell steps only; machine-learned potential)

{"reactant": "O=C(O)C/C=C\\CCc1ccccc1", "reactions_kj_mol": [{"product": "O=C(O)C[C@@H]1CC[C@@H]1c1ccccc1", "barrier": 331, "reaction_energy": 11, "error": 9}]}